Calculated reactions (gas phase, no zero-point energy; relative to the pair in contact; from a machine-learned potential, ±0.6 kcal/mol)

reactant: CP(C)/C=C/CCl.[BH4-]
product: B.C=CCP(C)C.[Cl-]
barrier: 21.3 kcal/mol

* * *

reactant: C=[O+]C.F/C=C/CCl
product: C=[O+]CC(F)CCCl
barrier: 14.3 kcal/mol

reactant: C=[O+]C.F/C=C/CCl
product: C[OH+]CC(F)/C=C/Cl
barrier: 16.6 kcal/mol

reactant: C=[O+]C.F/C=C/CCl
product: C/[O+]=C/C(CF)CCl
barrier: 24.0 kcal/mol

* * *

reactant: ClC/C=C\c1ccc(Cl)cc1.[OH-]
product: Cl/C=C/[CH-]c1ccc(Cl)cc1.O
barrier: 2.0 kcal/mol

reactant: ClC/C=C\c1ccc(Cl)cc1.[OH-]
product: ClC/C=[C-]\c1ccc(Cl)cc1.O
barrier: 8.4 kcal/mol

reactant: ClC/C=C\c1ccc(Cl)cc1.[OH-]
product: C=CC(O)c1ccc(Cl)cc1.[Cl-]
barrier: 15.2 kcal/mol

* * *

reactant: C=[NH2+].ClC/C=C\C1CCC1
product: C=N.ClCC[CH+]C1CCC1
barrier: 20.7 kcal/mol

* * *

reactant: CC#[O+].CS/C=C/CCl
product: CC(=O)[S+](C)/C=C/CCl
barrier: 0.4 kcal/mol

reactant: CC#[O+].CS/C=C/CCl
product: C=C/C=[S+]/C.CC(=O)Cl
barrier: 4.6 kcal/mol

* * *

reactant: C[O-].N#CC/C=C/CCl
product: C=C=CCC#N.CO.[Cl-]
barrier: 3.8 kcal/mol

reactant: C[O-].N#CC/C=C/CCl
product: CO.N#CC/C=C/[CH-]Cl
barrier: 7.1 kcal/mol

reactant: C[O-].N#CC/C=C/CCl
product: COC([CH-]CC#N)CCl
barrier: 16.1 kcal/mol